Calculated start, saddle point and product (gas phase, electronic energies; from a machine-learned potential, ±0.7 kcal/mol)

CCC[C@@]1(O)C[C@H](O)CS1 → CCCC(=O)CC(O)CS

24
reactant, positions in Å
C -1.55 1.21 -2.49
C -1.97 0.25 -1.38
C -1.37 0.53 -0.00
C 0.06 0.06 0.22
O 0.99 0.80 -0.58
C 0.54 0.23 1.66
C 1.77 -0.65 1.84
O 2.92 -0.09 1.23
C 1.41 -2.02 1.25
S 0.22 -1.74 -0.10
H -1.74 2.24 -2.20
H -0.49 1.14 -2.73
H -2.10 1.01 -3.40
H -1.76 -0.78 -1.67
H -3.06 0.32 -1.28
H -1.39 1.61 0.20
H -1.98 0.04 0.75
H 0.97 0.42 -1.47
H 0.76 1.28 1.86
H -0.25 -0.11 2.33
H 2.02 -0.77 2.89
H 2.63 0.31 0.40
H 0.94 -2.65 1.99
H 2.31 -2.50 0.86

24
transition state, 42.5 kcal/mol above the reactant
C -1.58 1.30 -2.42
C -2.03 0.35 -1.32
C -1.43 0.63 0.06
C 0.03 0.29 0.24
O 0.89 0.71 -0.67
C 0.54 0.20 1.66
C 1.82 -0.63 1.70
O 2.90 0.01 1.06
C 1.51 -2.00 1.08
S 0.38 -1.82 -0.32
H -1.81 2.33 -2.15
H -0.51 1.22 -2.60
H -2.11 1.07 -3.35
H -1.81 -0.69 -1.60
H -3.11 0.41 -1.21
H -1.50 1.70 0.28
H -2.00 0.11 0.83
H 1.07 -0.59 -0.96
H 0.76 1.22 1.99
H -0.21 -0.23 2.31
H 2.13 -0.79 2.74
H 2.52 0.46 0.29
H 1.00 -2.64 1.80
H 2.43 -2.48 0.75

24
product, 4.4 kcal/mol relative to the reactant
C -1.68 2.40 -1.77
C -1.89 0.90 -1.54
C -1.41 0.45 -0.17
C 0.08 0.37 -0.03
O 0.83 0.56 -0.97
C 0.63 0.13 1.36
C 1.80 -0.86 1.45
O 2.80 -0.62 0.49
C 1.36 -2.32 1.41
S 0.40 -2.80 -0.04
H -2.23 2.98 -1.03
H -0.62 2.66 -1.68
H -2.02 2.70 -2.75
H -1.36 0.34 -2.31
H -2.95 0.67 -1.64
H -1.79 1.10 0.62
H -1.78 -0.56 0.07
H 1.33 -2.48 -0.95
H 0.98 1.10 1.71
H -0.17 -0.19 2.03
H 2.26 -0.72 2.43
H 2.38 -0.15 -0.25
H 0.71 -2.54 2.27
H 2.24 -2.95 1.48

Changing bonds at start, saddle and product (Å; atoms numbered as listed): C4–S10 1.83, 2.21, 3.19; O5–H18 0.96, 1.34, 3.08; S10–H18 2.66, 1.55, 1.34